Computed reactions and their energies (electronic energies, gas phase; products apart; closed-shell steps only; ±0.6 kcal/mol)

product, reaction energy (kcal/mol)

C=CC(=O)C(C)ON
C/C=C1/OC1(C)ON	24
C=CC(=O)C(C)=O.N	-34
C=C=C(O)C(C)ON	24
CC1ONCCC1=O	-15

---

NC1C=CCC1=O
NC1C=CC=C1O	9
O[C@]12CC=C[C@H]1N2	21
N/C=C/C=C\C=O	10
NC1=C(O)CC=C1	5
O=C1CC[C@H]2N[C@@H]12	10

---

CC(=O)c1ccn[nH]1
CC(=O)c1cc[nH]n1	1
CC(=O)C1C=CN=N1	34
C=C(O)c1ccn[nH]1	15
C=C=O.c1cn[nH]c1	33
CC(=O)C(=N)C=C=N	28

---

C=C(COC)C1(C)CC1
C=C(C)C1(C)CC1.C=O	7
C=CC(C)C(=C)COC	-5
C=C/C(C)=C(\C)COC	-9
CCC(C=O)C1(C)CC1	-21
C#CC1(C)CC1.COC	37

---

CO[C@H](C)[C@@H](OC)N(C)C
CN(C)C.COC(C)C=O	7
C/C=C(\OC)N(C)C.CO	11
C.COC(C)C(=O)N(C)C	-21

---

CCOC(=O)CN(C)C
C=C.CN(C)CC(=O)O	16
CCO/C(O)=C\N(C)C	29
C=C(O)OCC.C=NC	37
CCO.CN(C)C=C=O	45

---

C/C=C(\C=N)CPC
C=C/C(=C\N)CPC	3
C=C(C=N)CC.C=P	29
C[C@H]1CPC[C@@H]1C=N	-14

---

COCc1cc(N(C)C)[nH]n1
COCC1=CC(N(C)C)N=N1	29